Lowest calculated barriers found (gas phase, electronic energies; reactants and products apart; ±0.8 kcal/mol)

C[C@H]1N2O[C@@]12N.O=C(F)C1C=N1

| product | barrier (kcal/mol) | reaction energy (kcal/mol) | kind |
|---|---|---|---|
| C[C@H]1N2O[C@@]12NC(=O)[C@H]1C=N1.F | 30.5 | -7.1 |  |